Lowest calculated barriers found (gas phase, electronic energies; reactants and products apart; closed-shell steps only; from a machine-learned potential)

Reactions of C/N=C1\CCNC1
  C[N-]C1=CC[NH2+]C1   Ea = 2.72 ± 0.02 eV, ΔE = 1.99 ± 0.02 eV
  CNC1=CNCC1   Ea = 3.18 ± 0.02 eV, ΔE = 0.10 ± 0.02 eV
  C=C(CC=N)NC   Ea = 3.72 ± 0.09 eV, ΔE = 0.23 ± 0.02 eV

* * *

Reactions of CC1=N[SiH](C)CO1
  C=C=N[SiH](C)CO   Ea = 2.84 ± 0.02 eV, ΔE = 1.19 ± 0.02 eV
  C=C1N[SiH](C)CO1   Ea = 3.08 ± 0.02 eV, ΔE = 0.56 ± 0.02 eV
  CC(=O)N=[Si](C)C   Ea = 3.15 ± 0.02 eV, ΔE = 0.31 ± 0.02 eV
  CC1=[NH+][Si-](C)CO1   Ea = 3.27 ± 0.02 eV, ΔE = 1.32 ± 0.02 eV

* * *

Reactions of CC1=NC(=O)C(C)(S)CN1
  CC1=[NH+]CC(C)([S-])C(=O)N1   Ea = 1.46 ± 0.03 eV, ΔE = 0.63 ± 0.03 eV
  CC1=NC(=O)C(C)(CN)S1   Ea = 2.00 ± 0.03 eV, ΔE = -0.01 ± 0.03 eV
  CC(=S)CNC(C)N=C=O   Ea = 2.80 ± 0.03 eV, ΔE = 0.83 ± 0.03 eV
  C=N/C(C)=N\C(O)=C(\C)S   Ea = 3.14 ± 0.03 eV, ΔE = 1.80 ± 0.03 eV
  CN/C(C)=N\C(=O)C(C)=S   Ea = 3.56 ± 0.03 eV, ΔE = 0.82 ± 0.03 eV

* * *

Reactions of C[C@@H]1[C@@H](N)CN1CF
  C/C=N/CF.C=CN   Ea = 2.78 ± 0.09 eV, ΔE = 0.39 ± 0.02 eV
  C[C-]1C([NH3+])CN1CF   Ea = 3.35 ± 0.02 eV, ΔE = 3.22 ± 0.02 eV
  CC(C=N)N(C)CF   Ea = 3.91 ± 0.02 eV, ΔE = -0.23 ± 0.02 eV

* * *

Reactions of CC#C/N=C(\F)C#CNC
  CC#CN=C=C=C=NC.F   Ea = 2.46 ± 0.03 eV, ΔE = 0.62 ± 0.03 eV
  CC#CNC(F)=C=C1CN1   Ea = 3.00 ± 0.03 eV, ΔE = 1.26 ± 0.03 eV
  CC#CN(C)C(F)=C=C=N   Ea = 3.76 ± 0.03 eV, ΔE = 0.17 ± 0.03 eV

* * *

Reactions of C=C(S)C1CN1.FC1=NSCO1
  F[C@@]1(CC(=S)[C@H]2CN2)NSCO1   Ea = 1.14 ± 0.04 eV, ΔE = -0.98 ± 0.04 eV
  F[C@@H]1OCSN1CC(=S)[C@H]1CN1   Ea = 1.74 ± 0.09 eV, ΔE = -0.60 ± 0.04 eV
  FC1OCSN1C/C(S)=C1\CN1   Ea = 2.27 ± 0.04 eV, ΔE = -0.07 ± 0.04 eV

* * *

Reactions of CBNCC(=S)C(C)N
  CBN/C=C(/S)C(C)N   Ea = 2.51 ± 0.03 eV, ΔE = -0.06 ± 0.03 eV
  CB1NCC(=S)C1(C)N.[H][H]   Ea = 2.58 ± 0.03 eV, ΔE = 0.44 ± 0.03 eV
  C=CN.CBNCC=S   Ea = 2.77 ± 0.03 eV, ΔE = 1.11 ± 0.03 eV
  CBNC[C@@]1(S)C[C@@H]1N   Ea = 2.86 ± 0.03 eV, ΔE = 0.45 ± 0.03 eV
  CBNC[C]S.CC=N   Ea = 3.11 ± 0.03 eV, ΔE = 2.97 ± 0.03 eV
  C=NBC.CC(N)C=S   Ea = 3.55 ± 0.09 eV, ΔE = 1.51 ± 0.03 eV
  B=NCC(=S)C(C)N.C   Ea = 3.61 ± 0.03 eV, ΔE = 1.45 ± 0.03 eV

* * *

Reactions of C1CC2NN=C12
  N=NC1=CCC1   Ea = 1.09 ± 0.02 eV, ΔE = -1.01 ± 0.02 eV
  N#CCCC=N   Ea = 1.13 ± 0.09 eV, ΔE = -3.38 ± 0.02 eV
  C=C=NNC=C   Ea = 1.96 ± 0.02 eV, ΔE = -0.92 ± 0.02 eV
  C1CC2N=[NH+][C-]12   Ea = 2.27 ± 0.02 eV, ΔE = 0.58 ± 0.02 eV

* * *

Reactions of CC[C@@](N)(C#N)[C@H](C)Cl
  CC[C@](N)(Cl)[C@@H](C)C#N   Ea = 2.46 ± 0.03 eV, ΔE = -0.20 ± 0.03 eV
  C=CC(N)(C#N)CC.Cl   Ea = 2.55 ± 0.03 eV, ΔE = 0.95 ± 0.03 eV
  CCC(C)C(=N)C#N.Cl   Ea = 2.70 ± 0.03 eV, ΔE = 0.65 ± 0.03 eV
  C=C.CC(Cl)C(N)=C=N   Ea = 3.12 ± 0.03 eV, ΔE = 2.36 ± 0.03 eV
  C=CCl.CCC(N)=C=N   Ea = 3.18 ± 0.03 eV, ΔE = 2.48 ± 0.03 eV
  CCC(=N)C#N.CCCl   Ea = 4.57 ± 0.03 eV, ΔE = 0.91 ± 0.03 eV

* * *

Reactions of O=C1CC(=O)C1.O=C1CCBO1
  O=C1CC(OB2CCC(=O)O2)C1   Ea = 0.56 ± 0.04 eV, ΔE = -2.28 ± 0.04 eV

* * *

Reactions of CC1=C(O)CCN1
  C[C@@]12NCC[C@@H]1O2   Ea = 2.56 ± 0.02 eV, ΔE = 0.24 ± 0.02 eV
  C=C1NCCC1=O.[H][H]   Ea = 2.63 ± 0.02 eV, ΔE = 0.84 ± 0.02 eV
  CC1=NCC=C1O.[H][H]   Ea = 2.85 ± 0.02 eV, ΔE = 0.89 ± 0.02 eV
  CCNC(C)=C=O   Ea = 3.73 ± 0.02 eV, ΔE = 0.68 ± 0.02 eV
  CC1=NCCC1=O.[H][H]   Ea = 4.43 ± 0.02 eV, ΔE = 0.49 ± 0.02 eV

* * *

Reactions of C=C(N)SC=N
  C#N.CC(N)=S   Ea = 1.05 ± 0.02 eV, ΔE = -0.29 ± 0.02 eV
  CC(N)=S.[C-]#[NH+]   Ea = 1.88 ± 0.02 eV, ΔE = 0.38 ± 0.02 eV
  N=CCC(N)=S   Ea = 1.92 ± 0.02 eV, ΔE = -0.72 ± 0.02 eV
  C=C=N.N=CS   Ea = 2.75 ± 0.02 eV, ΔE = 1.24 ± 0.02 eV